Calculated reaction path (electronic energies, gas phase; machine-learned potential, ±0.7 kcal/mol)

B/C=C(/NC)C(O)(F)Br → BC/C(=N\C)C(=O)F.Br (loss of hydrogen bromide)

17
reactant, positions in Å
B -0.181 1.927 -1.371
C -0.467 0.548 -0.855
C 0.104 -0.100 0.220
N -0.273 -1.313 0.632
C -1.326 -2.071 -0.003
C 1.210 0.586 1.038
O 2.253 1.026 0.297
F 0.625 1.613 1.717
Br 2.014 -0.560 2.410
H 0.673 2.642 -0.923
H -0.815 2.362 -2.279
H -1.249 -0.014 -1.350
H 0.208 -1.712 1.420
H -2.269 -1.525 0.034
H -1.440 -3.011 0.527
H -1.083 -2.275 -1.045
H 1.878 1.555 -0.425

17
transition state, 25.4 kcal/mol above the reactant
B -0.290 1.903 -1.263
C 0.050 0.432 -1.065
C 0.241 -0.121 0.234
N -0.389 -1.114 0.768
C -1.528 -1.782 0.162
C 1.437 0.550 0.954
O 2.170 1.115 0.089
F 0.929 1.360 1.949
Br 2.390 -0.913 2.055
H -0.201 2.675 -0.368
H -0.605 2.255 -2.353
H -0.233 -0.267 -1.844
H 0.016 -1.480 1.626
H -2.206 -1.035 -0.243
H -2.034 -2.367 0.923
H -1.198 -2.440 -0.640
H 1.314 0.909 -0.940

17
product, -0.9 kcal/mol relative to the reactant
B -1.159 1.818 -1.243
C -0.143 0.627 -1.318
C 0.456 0.211 -0.018
N 0.203 -0.833 0.663
C -0.767 -1.794 0.164
C 1.442 1.186 0.559
O 1.758 2.210 0.051
F 1.944 0.804 1.728
Br 1.234 -2.296 3.396
H -1.285 2.463 -0.255
H -1.783 2.086 -2.219
H -0.543 -0.219 -1.875
H 0.893 -1.488 2.240
H -1.712 -1.315 -0.094
H -0.943 -2.536 0.938
H -0.380 -2.300 -0.722
H 0.648 1.056 -1.950

Changing bonds at start, saddle and product (Å; atoms numbered as listed): N4–H13 1.01, 1.02, 1.84; C6–Br9 1.96, 2.06, 4.50; O7–H17 0.97, 1.35, 2.56; C2–H17 2.59, 1.36, 1.10; Br9–H13 2.36, 2.48, 1.45


C/C(N)=C\C(C)C1=C(O)C1 → C[C@@H](N)[C@H]1[C@H](C)[C@]12CC2=O

23
reactant, positions in Å
C -1.282 -0.087 -2.368
C 0.146 0.025 -1.930
N 1.045 -0.088 -3.003
C 0.563 0.288 -0.684
C -0.289 0.587 0.515
C 0.024 1.973 1.088
C -0.089 -0.450 1.558
C 0.420 -1.542 2.023
O 1.174 -2.646 1.903
C -0.421 -0.842 3.011
H -1.434 -1.015 -2.922
H -1.534 0.736 -3.038
H -1.972 -0.082 -1.532
H 2.006 -0.203 -2.722
H 0.782 -0.786 -3.680
H 1.636 0.341 -0.509
H -1.344 0.582 0.231
H -0.563 2.157 1.988
H 1.079 2.047 1.351
H -0.203 2.746 0.356
H 1.530 -2.662 1.009
H 0.047 -0.301 3.831
H -1.413 -1.225 3.244

23
transition state, 39.4 kcal/mol above the reactant
C -0.839 -0.969 -2.094
C 0.381 -0.583 -1.285
N 1.592 -0.611 -2.086
C 0.290 0.461 -0.341
C -0.892 0.868 0.462
C -0.901 2.305 0.937
C -0.482 -0.138 1.482
C 0.075 -1.358 1.476
O 0.360 -2.300 0.679
C 0.592 -0.429 2.539
H -0.667 -1.925 -2.588
H -1.042 -0.223 -2.862
H -1.716 -1.083 -1.459
H 2.385 -0.269 -1.557
H 1.808 -1.566 -2.345
H 1.222 0.921 -0.018
H -1.834 0.590 -0.005
H -1.698 2.455 1.663
H 0.044 2.551 1.419
H -1.053 2.989 0.103
H 0.435 -1.561 -0.417
H 1.590 -0.000 2.450
H 0.259 -0.571 3.561

23
product, -8.9 kcal/mol relative to the reactant
C -0.369 0.033 -2.647
C 0.185 -0.626 -1.396
N 1.579 -1.001 -1.626
C 0.126 0.321 -0.228
C -1.084 0.346 0.661
C -1.544 1.642 1.269
C 0.199 -0.251 1.150
C 0.722 -1.418 1.785
O 0.850 -2.611 1.813
C 1.099 -0.103 2.386
H -0.342 -0.656 -3.492
H 0.227 0.909 -2.901
H -1.403 0.340 -2.493
H 1.918 -1.560 -0.852
H 1.650 -1.582 -2.451
H 0.643 1.264 -0.369
H -1.859 -0.373 0.419
H -2.108 1.472 2.186
H -0.688 2.270 1.512
H -2.181 2.189 0.575
H -0.442 -1.493 -1.145
H 2.110 0.259 2.245
H 0.623 0.185 3.316

Bond lengths, start to saddle to product (Å; atoms in order): O9–H21 0.96, 1.32, 3.42; C2–H21 4.22, 1.31, 1.10; C4–C7 2.45, 2.07, 1.49